Computed reactions, easiest found (gas phase, electronic energies; reactants and products apart; closed-shell steps only; from a machine-learned potential)

{"reactant": "COC1CCP1.O=C=C1CC1F", "reactions_kcal_mol": [{"product": "CO[C@@H]1CCP1[C@]1(C=O)C[C@@H]1F", "barrier": 33.4, "reaction_energy": -37.2, "error": 0.8, "type": "addition"}, {"product": "CO[C@@H]1CCP1C(=O)[C@H]1C[C@@H]1F", "barrier": 47.8, "reaction_energy": -41.7, "error": 0.8, "type": "addition"}, {"product": "CO[C@@]1(C(=O)[C@@H]2C[C@@H]2F)CCP1", "barrier": 61.3, "reaction_energy": -40.7, "error": 0.8, "type": "addition"}]}

---

{"reactant": "CC[C@@H](O)O[C@H](C)[SiH2]C", "reactions_kcal_mol": [{"product": "CCC=O.C[SiH2]C(C)O", "barrier": 45.1, "reaction_energy": 14.6, "error": 0.6}, {"product": "CC.C[SiH2]C(C)OC=O", "barrier": 84.0, "reaction_energy": 0.8, "error": 0.6, "type": "loss of ethane"}]}

---

{"reactant": "C=N/C(Cl)=C\\F.NOC1CNO1", "reactions_kcal_mol": [{"product": "NOC1(C/N=C(/Cl)CF)CNO1", "barrier": 48.2, "reaction_energy": -32.6, "error": 2.2, "type": "addition"}, {"product": "C/N=C(/Cl)[C@@H](F)[C@H]1NO[C@H]1ON", "barrier": 55.3, "reaction_energy": -31.5, "error": 0.8, "type": "addition"}]}

---

{"reactant": "NCC1=N[C@@H]2CC[C@H]1ON2", "reactions_kcal_mol": [{"product": "N=O.NCC1=CCCC=N1", "barrier": 49.7, "reaction_energy": 37.3, "error": 2.1, "type": "retro-[4+2] cycloaddition"}, {"product": "NCC1=CCCC(N=O)N1", "barrier": 50.0, "reaction_energy": 10.4, "error": 0.7}, {"product": "NCC1=N[C@]2(N)CC[C@H]1O2", "barrier": 76.5, "reaction_energy": -38.3, "error": 0.7}, {"product": "C=C[C@H]1ONC=N[C@@H]1CN", "barrier": 89.0, "reaction_energy": 14.7, "error": 0.7}]}